Calculated reaction energies (gas phase, electronic energies; relative to separate molecules; ±1.1 kcal/mol)

Reactions of C=CO.O=C1C=C(c2ccncc2)C(=O)N1

| product | reaction energy (kcal/mol) |
|---|---|
| O=CCC1(c2ccncc2)CC(=O)NC1=O | -28.7 |
| O=C1C=C(c2ccncc2)C(OCCO)=N1 | 6.5 |